Computed reactions, easiest found (gas phase, no zero-point energy; relative to separate molecules; products apart, ions in contact; closed-shell steps only)

Start: C=C/C=C/OC.C=CS(C)=O
* COC1C=CCCC1S(C)=O, barrier 1.00 ± 0.03 eV, ΔE = -1.79 ± 0.03 eV
* C=C=CC(CCS(C)=O)OC, barrier 2.00 ± 0.03 eV, ΔE = -0.39 ± 0.03 eV
* C=CC1O[S+](C)[CH-]CC1OC, barrier 2.16 ± 0.09 eV, ΔE = +0.45 ± 0.03 eV
* C=C/C(=C/OC)C[CH-][S+](C)O, barrier 2.38 ± 0.04 eV, ΔE = +0.05 ± 0.03 eV


Start: C=CC#CC.O=[O+][O-]
* CC#CC1COOO1, barrier 0.16 ± 0.04 eV, ΔE = -2.23 ± 0.04 eV
* C=CC1=C(C)OOO1, barrier 0.36 ± 0.03 eV, ΔE = -2.81 ± 0.04 eV


Start: C1N=NSCN1.CN1C=C1OP
* C=NC/N=N\[S-].C[NH+]1C=C1OP, barrier 0.82 ± 0.04 eV, ΔE = +0.65 ± 0.04 eV


Start: C=COc1ccccc1.c1c[nH]cn1
* C[C@H](Oc1ccccc1)[C@H]1C=NC=N1, barrier 1.75 ± 0.04 eV, ΔE = -0.45 ± 0.04 eV
* C=COC1=C[C@H]2C=C[C@@H]1[C@H]1NC=N[C@@H]21, barrier 1.88 ± 0.04 eV, ΔE = +0.74 ± 0.04 eV
* C1=NC=NC1CCOc1ccccc1, barrier 2.37 ± 0.04 eV, ΔE = -0.39 ± 0.04 eV


Start: C=CBC(=C)N1C2N=S21.Cc1cc(F)n[nH]1
* C=C1NN=C(F)[C@H]1[C@@H](C)BC(=C)N1C2N=S21, barrier 1.67 ± 0.05 eV, ΔE = +0.20 ± 0.05 eV


Start: C[C@H]1[C@@H]2COP12
* C=CC(C)P=O, barrier 1.44 ± 0.02 eV, ΔE = -0.50 ± 0.02 eV
* CC1=CCOP1, barrier 1.71 ± 0.09 eV, ΔE = -0.59 ± 0.02 eV
* CC1=POCC1, barrier 2.15 ± 0.09 eV, ΔE = -0.81 ± 0.02 eV
* C=CC1COP1, barrier 2.43 ± 0.02 eV, ΔE = +0.25 ± 0.02 eV
* CC1=PC1CO, barrier 2.87 ± 0.02 eV, ΔE = +0.83 ± 0.02 eV
* C=O.CC1C=P1, barrier 3.28 ± 0.02 eV, ΔE = +1.89 ± 0.02 eV
* CP1C=CCO1, barrier 3.47 ± 0.02 eV, ΔE = -0.81 ± 0.02 eV


Start: CCCC(CN)C(N)=O
* CCCC(CN)C(=N)O, barrier 2.09 ± 0.03 eV, ΔE = +0.55 ± 0.03 eV
* CCC/C(CN)=C(\N)O, barrier 2.44 ± 0.03 eV, ΔE = +0.89 ± 0.03 eV
* CCCCCN.N=C=O, barrier 3.83 ± 0.03 eV, ΔE = +0.85 ± 0.03 eV
* C=N.CCCCC(N)=O, barrier 4.68 ± 0.03 eV, ΔE = +1.06 ± 0.03 eV


Start: C=COc1ccccc1.N
* NCCOc1ccccc1, barrier 2.52 ± 0.03 eV, ΔE = -0.63 ± 0.03 eV
* CC(N)Oc1ccccc1, barrier 2.54 ± 0.03 eV, ΔE = -0.98 ± 0.03 eV
* C=COC1=CC=CCC1N, barrier 3.11 ± 0.03 eV, ΔE = +0.73 ± 0.03 eV


Start: C=CN(C)C.C=C[SiH3]
* CN(C)CCCC=[SiH2], barrier 1.65 ± 0.02 eV, ΔE = -0.02 ± 0.02 eV
* CC(CC=[SiH2])N(C)C, barrier 1.85 ± 0.02 eV, ΔE = -0.03 ± 0.02 eV
* C=CC(C[SiH3])N(C)C, barrier 2.10 ± 0.02 eV, ΔE = -0.83 ± 0.02 eV
* C=CC([SiH3])CN(C)C, barrier 2.24 ± 0.02 eV, ΔE = -0.81 ± 0.02 eV
* CN(C)CCC1C[SiH2]1, barrier 2.30 ± 0.09 eV, ΔE = -0.45 ± 0.03 eV
* C[C@H]([C@H]1C[SiH2]1)N(C)C, barrier 2.32 ± 0.02 eV, ΔE = -0.46 ± 0.03 eV


Start: CC(=C=S)NC1CO1
* CC(=C=S)/N=C/CO, barrier 1.42 ± 0.02 eV, ΔE = -0.79 ± 0.03 eV
* CC(=N)C(=S)CC=O, barrier 1.43 ± 0.02 eV, ΔE = -1.68 ± 0.02 eV
* C[C@]12N[C@H]1COC2=S, barrier 1.63 ± 0.02 eV, ΔE = -1.48 ± 0.02 eV
* C/C([C]S)=N\C1CO1, barrier 2.07 ± 0.02 eV, ΔE = +1.53 ± 0.02 eV
* CC(=C=S)N[C]CO, barrier 2.14 ± 0.02 eV, ΔE = +0.87 ± 0.03 eV
* C/C(C=S)=N\C1CO1, barrier 2.29 ± 0.09 eV, ΔE = -0.43 ± 0.03 eV
* CC(=O)NC(C)=C=S, barrier 2.69 ± 0.09 eV, ΔE = -1.86 ± 0.02 eV
* CC#CS.N=C1CO1, barrier 2.78 ± 0.02 eV, ΔE = +1.19 ± 0.02 eV


Start: C[Si](C)(C)CC(CN)CN
* C=C(CN)C[Si](C)(C)C.N, barrier 3.19 ± 0.03 eV, ΔE = +0.44 ± 0.03 eV
* C=[Si](C)C.CC(CN)CN, barrier 3.97 ± 0.03 eV, ΔE = +2.16 ± 0.03 eV
* C=N.C[Si](C)(C)CCCN, barrier 4.58 ± 0.03 eV, ΔE = +0.92 ± 0.03 eV
* CC[Si](C)(C)C(CN)CN, barrier 5.29 ± 0.09 eV, ΔE = +0.11 ± 0.03 eV


Start: C=CCC(=O)O.c1c[nH]cn1
* C=CCC(=O)OC1N=CCN1, barrier 1.69 ± 0.03 eV, ΔE = +0.46 ± 0.03 eV
* C[C@H](CC(=O)O)[C@@H]1C=NC=N1, barrier 2.08 ± 0.03 eV, ΔE = -0.49 ± 0.03 eV
* O=C(O)CCCC1C=NC=N1, barrier 2.09 ± 0.03 eV, ΔE = -0.41 ± 0.03 eV
* C=CCC(O)(O)n1ccnc1, barrier 2.10 ± 0.03 eV, ΔE = -0.01 ± 0.03 eV
* CC(CC(=O)O)n1ccnc1, barrier 2.19 ± 0.03 eV, ΔE = -1.03 ± 0.03 eV
* O=C(O)CCCn1ccnc1, barrier 3.05 ± 0.03 eV, ΔE = -1.02 ± 0.03 eV